Computed activation energies (electronic energies, gas phase; relative to separate molecules; closed-shell steps only)

Reactions of COC1C(Br)=C1Br

| product | barrier (kJ/mol) |
|---|---|
| BrC1=CC1Br.C=O | 202 ± 2 |

Reactions of CSC1(C)OCN(C)S1

| product | barrier (kJ/mol) |
|---|---|
| C=C1OCN(C)S1.CS | 231 ± 3 |
| C=S.CC1OCN(C)S1 | 297 ± 9 |
| CN1COC(C)(C)SS1 | 312 ± 3 |

Reactions of CC1(C)N=CC(=S)S1

| product | barrier (kJ/mol) |
|---|---|
| CC(C)=NC1SC1=S | 169 ± 2 |
| C=C(C)/N=C\C(=S)S | 234 ± 2 |
| CC1(C)N=C=C(S)S1 | 278 ± 2 |
| CC1CSC(=S)C=N1 | 352 ± 2 |

Reactions of C=CC1CC1=O.Cl/C(Br)=C1/CP1

| product | barrier (kJ/mol) |
|---|---|
| O=C1C[C@@H]1CC[C@@](Cl)(Br)C1=PC1 | 110 ± 4 |
| O=C1C/C1=C\C[C@@](Cl)(Br)[C@@H]1CP1 | 150 ± 4 |

Reactions of CNC(ON)(C(C)=O)C(Cl)Cl

| product | barrier (kJ/mol) |
|---|---|
| CC(N)=O.CNC(=O)C(Cl)Cl | 222 ± 4 |

Reactions of NC#CN(S)CF

| product | barrier (kJ/mol) |
|---|---|
| NC=C=[N+]([S-])CF | 132 ± 2 |
| NC(S)=C=NCF | 189 ± 9 |
| N=C[C]N(S)CF | 306 ± 2 |
| NC#CNC(F)S | 384 ± 9 |

Reactions of C=CS/C(C)=N/C(Br)(Br)C=N

| product | barrier (kJ/mol) |
|---|---|
| Br.C=CSC(=C)/N=C(\Br)C=N | 128 ± 3 |
| Br.C=CS/C(C)=N/C(Br)=C=N | 187 ± 4 |
| C#N.C=CSC(C)N=C(Br)Br | 218 ± 3 |
| C=CSC(=C)N=C(Br)Br.C=N | 305 ± 3 |

Reactions of FC1CP(S)C=C=C1Br

| product | barrier (kJ/mol) |
|---|---|
| C=C=C(Br)C(F)CP=S | 186 ± 3 |
| C#C/C(Br)=C\F.C=PS | 189 ± 3 |
| C=CF.S/P=C/C#CBr | 194 ± 3 |
| C=C=C(Br)C(F)/C=P/S | 237 ± 3 |
| F.SP1C=C=C(Br)C=C1 | 257 ± 3 |
| CC(F)C(Br)=C=CP=S | 261 ± 3 |
| F.SP1C#CC(Br)=CC1 | 289 ± 3 |